Calculated reactions, lowest barriers found (gas phase, no zero-point energy; relative to separate molecules; products apart, ions in contact; closed-shell steps only; machine-learned potential)

Reactant: Cc1ccnc(=O)o1.FP1CN1
Product: CC1=CC(N2CP2F)NC(=O)O1
Reaction energy: -80 ± 4 kJ/mol
Barrier: 140 ± 4 kJ/mol

* * *

Reactant: C=CC1(CO)C(=O)N1C
Product: C=NC(=O)/C(=C\C)CO
Reaction energy: -101 ± 3 kJ/mol
Barrier: 104 ± 3 kJ/mol

Reactant: C=CC1(CO)C(=O)N1C
Product: C/N=C1/OCC=C1CO
Reaction energy: -97 ± 3 kJ/mol
Barrier: 167 ± 9 kJ/mol

Reactant: C=CC1(CO)C(=O)N1C
Product: C=NC(=O)/C(=C/C)CO
Reaction energy: -112 ± 3 kJ/mol
Barrier: 181 ± 3 kJ/mol

Reactant: C=CC1(CO)C(=O)N1C
Product: C/C=C1/C(=O)N1C.C=O
Reaction energy: 108 ± 3 kJ/mol
Barrier: 226 ± 3 kJ/mol

* * *

Reactant: COC1(F)CCC1=N
Product: COC1=CCC1=N.F
Reaction energy: 71 ± 2 kJ/mol
Barrier: 242 ± 2 kJ/mol

Reactant: COC1(F)CCC1=N
Product: C=C(F)OC.C=C=N
Reaction energy: 121 ± 2 kJ/mol
Barrier: 276 ± 3 kJ/mol

Reactant: COC1(F)CCC1=N
Product: COC(F)CCC#N
Reaction energy: -99 ± 2 kJ/mol
Barrier: 342 ± 3 kJ/mol

Reactant: COC1(F)CCC1=N
Product: CCC(F)(C#N)OC
Reaction energy: -77 ± 2 kJ/mol
Barrier: 352 ± 2 kJ/mol

* * *

Reactant: C#CN1CCN1.OCN1CC1Cl
Product: C=C(OCN1CC1Cl)N1CCN1
Reaction energy: -164 ± 4 kJ/mol
Barrier: 144 ± 4 kJ/mol

* * *

Reactant: CCN(C)N1CC1C#N
Product: C=NCC.N#CC1CN1
Reaction energy: -4 ± 3 kJ/mol
Barrier: 284 ± 9 kJ/mol

Reactant: CCN(C)N1CC1C#N
Product: CC[N+]1(C)C2CN21.[C-]#N
Reaction energy: 317 ± 3 kJ/mol
Barrier: 393 ± 3 kJ/mol

* * *

Reactant: SCCC1CCOC1
Product: C=CC1CCOC1.S
Reaction energy: 85 ± 2 kJ/mol
Barrier: 312 ± 2 kJ/mol

Reactant: SCCC1CCOC1
Product: C=C(CCO)CCS
Reaction energy: 31 ± 2 kJ/mol
Barrier: 354 ± 2 kJ/mol

Reactant: SCCC1CCOC1
Product: C=CC(CO)CCS
Reaction energy: 32 ± 2 kJ/mol
Barrier: 358 ± 2 kJ/mol

Reactant: SCCC1CCOC1
Product: CC(CC=O)CCS
Reaction energy: -17 ± 2 kJ/mol
Barrier: 362 ± 9 kJ/mol

Reactant: SCCC1CCOC1
Product: CCOCC1CCS1
Reaction energy: 53 ± 2 kJ/mol
Barrier: 364 ± 2 kJ/mol

* * *

Reactant: C[C@@H](Cl)N1C=C[C@@H]1N
Product: CC(Cl)/N=C/C=C/N
Reaction energy: -92 ± 2 kJ/mol
Barrier: 56 ± 2 kJ/mol

Reactant: C[C@@H](Cl)N1C=C[C@@H]1N
Product: C=CCl.NC1CC=N1
Reaction energy: 88 ± 2 kJ/mol
Barrier: 262 ± 2 kJ/mol

* * *

Reactant: NCC1ON=C(O)C1=O
Product: C=N.Oc1conc1O
Reaction energy: 89 ± 3 kJ/mol
Barrier: 142 ± 3 kJ/mol

Reactant: NCC1ON=C(O)C1=O
Product: N=C(O)C(=O)C(=O)CN
Reaction energy: -114 ± 3 kJ/mol
Barrier: 238 ± 9 kJ/mol

Reactant: NCC1ON=C(O)C1=O
Product: NCC1ONC(=O)C1=O
Reaction energy: 18 ± 3 kJ/mol
Barrier: 241 ± 3 kJ/mol

Reactant: NCC1ON=C(O)C1=O
Product: O=C1[C@@H]2CN[C@@]1(O)NO2
Reaction energy: 77 ± 3 kJ/mol
Barrier: 287 ± 3 kJ/mol

Reactant: NCC1ON=C(O)C1=O
Product: NCc1onc(O)c1O
Reaction energy: -27 ± 3 kJ/mol
Barrier: 291 ± 3 kJ/mol

Reactant: NCC1ON=C(O)C1=O
Product: N/C=C/C(=O)/C(O)=N\O
Reaction energy: -6 ± 3 kJ/mol
Barrier: 316 ± 3 kJ/mol